Isomers, calculated energies in kJ/mol (gas phase, no zero-point energy; best shapes found)

OC1(Br)CC=C(SF)OS1  0
C=CC(OSC(=O)Br)SF  18 ± 3
F[C@H]1SOS[C@@]2(Br)C[C@@H]1O2  44 ± 3
FS[C@H]1OS[C@@]2(Br)C[C@@H]1O2  86 ± 3
FSC1O[S+]2OC1C[C-]2Br  173 ± 3

CNC(=O)C(Br)NC  0
C/N=C(\Br)C(O)NC  97 ± 2
CN[C@H]1O[C@@]1(Br)NC  163 ± 2

CS[C@H]1C[C@@H](N)CO1  0
COC(CC=N)SC  61 ± 2
COC(/C=C/N)SC  68 ± 2

CC(=O)/C(S)=C(\O)CN  0
CC(=O)[C@H]1SNC[C@@H]1O  31 ± 3
C[C@]1(O)NC[C@H](O)C1=S  36 ± 3
C[C@]1(O)NC[C@@H](O)C1=S  39 ± 3
CC(=O)C(=S)C(O)CN  45 ± 3
C[C@]1(O)O[C@H](CN)C1=S  105 ± 3

CC(C)(C)C1=[O+]CCC1  0
C=CCC(=[OH+])C(C)(C)C  67 ± 2
C=C/C=C(\[OH2+])C(C)(C)C  185 ± 2
[CH2+]/C=C\C(O)C(C)(C)C  187 ± 2

O=C(Br)C=C=NC(=O)Cl  0
O=C(Cl)C=C=NC(=O)Br  3 ± 3
C#CN(C(=O)Cl)C(=O)Br  84 ± 3

C=CC(N)(Br)C(N)=S  0
C[C@H]1S[C@@]1(N)C(=N)Br  22 ± 2
C=CS/C(N)=C(\N)Br  64 ± 2
C/C=[S+]\C([NH-])=C(/N)Br  229 ± 9

CC1=C(C)C(=N)C[SiH](N)O1  0
CC1=C(C)[SiH](N)OCC1=N  36 ± 3
CC1=C(C)[SiH](ON)CC1=N  251 ± 3
C/C(C#N)=C(\C)[SiH](C)ON  267 ± 3

C/C(=C\C(=O)NN)NCP  0
C/C(=C\C(O)=N\N)NCP  36 ± 3
CC(=C=C(O)NN)NCP  182 ± 3

C#CC(CC(F)F)OC(C)=O  0
CC(=O)OC=C=CCC(F)F  2 ± 3
C#CC(CC(F)F)OC(=C)O  115 ± 3
CC1(O)C=C=C(CC(F)F)O1  175 ± 3